Calculated barriers (electronic energies, gas phase; closed-shell steps only; machine-learned potential)

reactant: CNC1(C)CCC(C)=C(C)S1
product: C.C/N=C1/CCC(C)=C(C)S1
barrier: 96 ± 2 kcal/mol

reactant: CNC1(C)CCC(C)=C(C)S1
product: C.CNC1=CCC(C)=C(C)S1
barrier: 103 ± 2 kcal/mol

reactant: CNC1(C)CCC(C)=C(C)S1
product: CC/C(C)=C(/C)S/C(C)=N\C
barrier: 105 ± 1 kcal/mol